Calculated relative energies of isomers, kJ/mol (gas phase, electronic energies; best shapes found; machine-learned potential)

| isomer | energy |
|---|---|
| C=C1CC=C1CCC | 0 |
| C#C/C(=C\C)CCC | 13 ± 1 |
| C=C=C(C=C)CCC | 17 ± 1 |
| C#C/C(=C/C)CCC | 19 ± 1 |
| C=C1/C(=C/C)C1CC | 76 ± 1 |

---

| isomer | energy |
|---|---|
| FC(=C=C1CCCS1)C=S | 0 |
| FC1=C=C(C=S)CCCS1 | 45 ± 3 |
| FC=C=C(C=S)CCC=S | 87 ± 3 |
| FC#CC1(C=S)CCCS1 | 100 ± 3 |
| FC#C/C(=C/S)CCC=S | 157 ± 3 |